Isomers, calculated energies in kcal/mol (gas phase, no zero-point energy; best shapes found)

| isomer | energy |
|---|---|
| C=C(/C=C/F)C(C)=O | 0.0 |
| C=C1C=C(F)C1(C)O | 20.2 ± 0.6 |
| C=C=C/C(F)=C(\C)O | 21.5 ± 0.6 |
| C=C=C/C(F)=C(/C)O | 23.0 ± 0.6 |
| C=C1C[C@]2(F)O[C@]12C | 31.2 ± 0.6 |

| isomer | energy |
|---|---|
| CCC(=O)CCO | 0.0 |
| CC/C(O)=C/CO | 10.3 ± 0.3 |
| C/C=C(\O)CCO | 11.0 ± 0.3 |
| C/C=C(/O)CCO | 13.2 ± 0.3 |
| CCC1(O)CCO1 | 15.3 ± 0.3 |

| isomer | energy |
|---|---|
| CC1CO[SiH2]C1 | 0.0 |
| CC(C=O)C[SiH3] | 35.4 ± 0.4 |
| C/C(=C\O)C[SiH3] | 42.3 ± 0.4 |

| isomer | energy |
|---|---|
| CC(=O)ON=O | 0.0 |
| O=C1CONO1 | 16.1 ± 0.4 |
| OC1=CONO1 | 44.3 ± 0.4 |

| isomer | energy |
|---|---|
| C=C/N=C\O[SiH2]O | 0.0 |
| OC1C[SiH2]OC=N1 | 14.4 ± 0.5 |
| N=CO[SiH2]CC=O | 17.5 ± 0.5 |
| C[SiH2]O/C=N\C=O | 18.1 ± 0.5 |
| [C-]#[N+]C(O)C[SiH2]O | 31.5 ± 0.5 |
| O=C/N=C(/O)C[SiH3] | 39.0 ± 0.5 |

| isomer | energy |
|---|---|
| CC(=O)C1=C(C)CCC=C1 | 0.0 |
| C=C1CCCC=C1C(C)=O | 0.7 ± 0.4 |
| C=CC(=C)C(C=C)C(C)=O | 25.6 ± 0.4 |
| C=C=C(/C=C\CC)C(C)=O | 33.1 ± 0.4 |

| isomer | energy |
|---|---|
| COCCCC(=O)Cl | 0.0 |
| COC(Cl)CCC=O | 8.4 ± 0.6 |
| O=CCCCOCCl | 10.6 ± 0.6 |
| CO[C@H]1CC[C@@]1(O)Cl | 18.4 ± 0.6 |
| COCC/C=C(/O)Cl | 20.4 ± 0.6 |

| isomer | energy |
|---|---|
| CCC1=NCC(C)CC1 | 0.0 |
| C/C=C1\CCC(C)CN1 | 5.2 ± 0.6 |
| C=C(C)CCC(=N)CC | 15.2 ± 0.6 |
| C=C(CC)/N=C\C(C)C | 20.2 ± 0.6 |
| C=N/C(=C\CCC)CC | 24.5 ± 0.6 |
| C=CCCC(CC)N=C | 27.3 ± 0.6 |

| isomer | energy |
|---|---|
| O=C1C=COCO1 | 0.0 |
| O=C=CCOC=O | 8.7 ± 0.3 |
| OC1=C=COCO1 | 57.8 ± 0.3 |

| isomer | energy |
|---|---|
| CC(NC1(O)CC1)C(=O)S | 0.0 |
| C/C=C(\S)O/N=C(\O)CC | 24.9 ± 0.7 |
| C/C=C(\S)ONC(=O)CC | 26.4 ± 0.7 |
| CCC(=S)ONC1(O)CC1 | 38.8 ± 0.7 |
| C/C=C(\S)ONC1(O)CC1 | 53.5 ± 0.7 |